Easiest calculated reactions found for C#CSC, by partner (gas phase, no zero-point energy; relative to separate molecules; from a machine-learned potential)

| partner | products | barrier (eV) | reaction energy (eV) |
|---|---|---|---|
| cyclopentadiene | CSC1=C[C@H]2C=C[C@@H]1C2 | 0.86 ± 0.03 | -1.58 ± 0.03 |
| isoprene | CSC1=CCC(C)=CC1 | 0.96 ± 0.03 | -2.69 ± 0.03 |
| pyrrole | CSC1=C[C@H]2C=C[C@@H]1N2 | 1.13 ± 0.03 | -0.39 ± 0.03 |
| phenol | C=C(SC)C1C=CC=CC1=O | 1.34 ± 0.04 | -0.82 ± 0.03 |
| hydrogen sulfide | CS[C]CS | 1.66 ± 0.02 | +0.37 ± 0.02 |